Easiest reactions found, calculated (gas phase, no zero-point energy; reactants and products apart; ±3 kJ/mol)

{
 "reactant": "OOC1CCSC1(O)O",
 "reactions_kj_mol": [
  {
   "product": "O=C(O)C(CCS)OO",
   "barrier": 150,
   "reaction_energy": -31
  },
  {
   "product": "O.O=C1SCCC1OO",
   "barrier": 180,
   "reaction_energy": -7,
   "type": "loss of water"
  }
 ]
}

{
 "reactant": "CC(Cl)=C=S.OCNCCl",
 "reactions_kj_mol": [
  {
   "product": "C/C(Cl)=C(\\O)SCNCCl",
   "barrier": 103,
   "reaction_energy": -108
  },
  {
   "product": "CC(Cl)C(=S)OCNCCl",
   "barrier": 227,
   "reaction_energy": -139,
   "type": "addition"
  }
 ]
}